Lowest calculated barriers found (gas phase, electronic energies; relative to separate molecules; products apart, ions in contact; closed-shell steps only; machine-learned potential)

reactant: C=C(C)C(C)(C)C(=O)Cl
product: C=C1CC(O)(Cl)C1(C)C
barrier: 73 ± 1 kcal/mol
reaction energy: 19 ± 1 kcal/mol

reactant: C=C(C)C(C)(C)C(=O)Cl
product: C=C=C.CC(C)=C(O)Cl
barrier: 76 ± 1 kcal/mol
reaction energy: 54 ± 1 kcal/mol

---

reactant: CC1NCC1=C=C=S
product: CC1NCC#CC1=S
barrier: 46 ± 2 kcal/mol
reaction energy: 12 ± 1 kcal/mol

reactant: CC1NCC1=C=C=S
product: C=CC(=C=C=S)CN
barrier: 69 ± 1 kcal/mol
reaction energy: -10 ± 1 kcal/mol

reactant: CC1NCC1=C=C=S
product: SC#C[C@@]12CN[C@@H]1C2
barrier: 78 ± 1 kcal/mol
reaction energy: 15 ± 1 kcal/mol

---

reactant: C=CN1OCNOC1(Cl)C#N
product: C=CN1OC[NH+]([O-])C1(Cl)C#N
barrier: 45 ± 2 kcal/mol
reaction energy: 25 ± 1 kcal/mol

reactant: C=CN1OCNOC1(Cl)C#N
product: C/C=N/C(Cl)(C#N)ONC=O
barrier: 51 ± 1 kcal/mol
reaction energy: -47 ± 1 kcal/mol

reactant: C=CN1OCNOC1(Cl)C#N
product: C=CN(O)C(Cl)(C#N)ON=C
barrier: 63 ± 1 kcal/mol
reaction energy: 3 ± 1 kcal/mol

reactant: C=CN1OCNOC1(Cl)C#N
product: C=CN(OCN=O)C(Cl)=C=N
barrier: 64 ± 1 kcal/mol
reaction energy: 41 ± 1 kcal/mol

reactant: C=CN1OCNOC1(Cl)C#N
product: C=C=NOCNOC(Cl)=C=N
barrier: 82 ± 1 kcal/mol
reaction energy: 48 ± 1 kcal/mol

reactant: C=CN1OCNOC1(Cl)C#N
product: C=CN1OCN2OC1(Cl)C2=N
barrier: 94 ± 1 kcal/mol
reaction energy: 17 ± 1 kcal/mol

---

reactant: CSCCS.CSCO[SiH3]
product: CSCCSCSC.O[SiH3]
barrier: 53 ± 2 kcal/mol
reaction energy: -11 ± 1 kcal/mol

reactant: CSCCS.CSCO[SiH3]
product: C.CSCO[SiH2]SCCS
barrier: 86 ± 1 kcal/mol
reaction energy: -29 ± 1 kcal/mol

---

reactant: CC(C(=O)F)=[N+]([O-])[O-]
product: C=C(C(=O)F)N([O-])O
barrier: 46 ± 1 kcal/mol
reaction energy: 36 ± 1 kcal/mol

reactant: CC(C(=O)F)=[N+]([O-])[O-]
product: C=C=C([O-])[N+](=O)[O-].F
barrier: 59 ± 1 kcal/mol
reaction energy: 36 ± 1 kcal/mol

reactant: CC(C(=O)F)=[N+]([O-])[O-]
product: C/C(F)=C(/[O-])[N+](=O)[O-]
barrier: 69 ± 1 kcal/mol
reaction energy: 29 ± 1 kcal/mol

reactant: CC(C(=O)F)=[N+]([O-])[O-]
product: C=CC(=O)F.O=N[O-]
barrier: 71 ± 1 kcal/mol
reaction energy: 10 ± 1 kcal/mol

reactant: CC(C(=O)F)=[N+]([O-])[O-]
product: CO[N+]([O-])=C=C([O-])F
barrier: 99 ± 1 kcal/mol
reaction energy: 49 ± 1 kcal/mol

---

reactant: OCN1OCN2OC12
product: N=CON(C=O)CO
barrier: 41 ± 1 kcal/mol
reaction energy: -53 ± 1 kcal/mol

reactant: OCN1OCN2OC12
product: OCN1OC=NC1O
barrier: 42 ± 1 kcal/mol
reaction energy: -54 ± 1 kcal/mol

reactant: OCN1OCN2OC12
product: O=C1NCON1CO
barrier: 45 ± 2 kcal/mol
reaction energy: -67 ± 1 kcal/mol

reactant: OCN1OCN2OC12
product: O/C=N\C1ON1CO
barrier: 61 ± 2 kcal/mol
reaction energy: -36 ± 1 kcal/mol

---

reactant: C=CC(Br)CS.OC1OCCO1
product: C[C@@H](OC1OCCO1)[C@H](Br)CS
barrier: 50 ± 1 kcal/mol
reaction energy: -17 ± 1 kcal/mol

reactant: C=CC(Br)CS.OC1OCCO1
product: SCC(Br)CCOC1OCCO1
barrier: 57 ± 1 kcal/mol
reaction energy: -13 ± 1 kcal/mol

---

reactant: C#CN(C)C#C
product: C[N+]1=C=CC=[C-]1
barrier: 63 ± 2 kcal/mol
reaction energy: 19 ± 2 kcal/mol

reactant: C#CN(C)C#C
product: C#CN1C=C1C
barrier: 75 ± 1 kcal/mol
reaction energy: 21 ± 1 kcal/mol

---

reactant: C=C(N)C(C)(O)OO
product: C[C@@]1(OO)O[C@@]1(C)N
barrier: 41 ± 1 kcal/mol
reaction energy: 8 ± 1 kcal/mol

reactant: C=C(N)C(C)(O)OO
product: C=C(N)C(C)=O.OO
barrier: 46 ± 1 kcal/mol
reaction energy: 9 ± 1 kcal/mol

reactant: C=C(N)C(C)(O)OO
product: C=C(N)C(=C)O.OO
barrier: 56 ± 1 kcal/mol
reaction energy: 23 ± 1 kcal/mol

reactant: C=C(N)C(C)(O)OO
product: CC(=N)C(C)(O)OO
barrier: 66 ± 1 kcal/mol
reaction energy: -9 ± 1 kcal/mol

---

reactant: CC(C)(C)[O+]=C=CCO
product: CC(C)CC(C#[O+])CO
barrier: 27 ± 1 kcal/mol
reaction energy: -25 ± 1 kcal/mol

reactant: CC(C)(C)[O+]=C=CCO
product: C#C[OH+]C(C)(C)C.C=O
barrier: 41 ± 1 kcal/mol
reaction energy: 34 ± 1 kcal/mol

reactant: CC(C)(C)[O+]=C=CCO
product: C=C=C=[O+]C(C)(C)C.O
barrier: 44 ± 1 kcal/mol
reaction energy: 18 ± 1 kcal/mol

reactant: CC(C)(C)[O+]=C=CCO
product: CC(C)(C)[OH+]C1=CCO1
barrier: 56 ± 1 kcal/mol
reaction energy: 17 ± 1 kcal/mol

reactant: CC(C)(C)[O+]=C=CCO
product: CC(C)=[O+]/C(C)=C/CO
barrier: 58 ± 1 kcal/mol
reaction energy: -18 ± 1 kcal/mol

reactant: CC(C)(C)[O+]=C=CCO
product: CC(C)(C)OC1=[O+]CC1
barrier: 62 ± 1 kcal/mol
reaction energy: -32 ± 1 kcal/mol

---

reactant: CC#CC1(F)CCCC1
product: CC#CC1=CCCC1.F
barrier: 55 ± 1 kcal/mol
reaction energy: 9 ± 1 kcal/mol

reactant: CC#CC1(F)CCCC1
product: CC1=C(F)C12CCCC2
barrier: 72 ± 1 kcal/mol
reaction energy: 26 ± 1 kcal/mol

reactant: CC#CC1(F)CCCC1
product: CC1=C[C@@]2(F)CCC[C@@H]12
barrier: 94 ± 1 kcal/mol
reaction energy: -9 ± 1 kcal/mol

reactant: CC#CC1(F)CCCC1
product: C/C=C1/[C@@H]2CCC[C@]12F
barrier: 108 ± 1 kcal/mol
reaction energy: 7 ± 1 kcal/mol

---

reactant: CCC(NOC)=C(C)C
product: C=O.CCC(=N)C(C)C
barrier: 25 ± 1 kcal/mol
reaction energy: -27 ± 1 kcal/mol

reactant: CCC(NOC)=C(C)C
product: CCC1=NC1(C)C.CO
barrier: 53 ± 2 kcal/mol
reaction energy: -4 ± 1 kcal/mol

reactant: CCC(NOC)=C(C)C
product: CC/C(=N\OC)C(C)C
barrier: 56 ± 1 kcal/mol
reaction energy: -15 ± 1 kcal/mol